Calculated reactions, lowest barriers found (electronic energies, gas phase; reactants and products apart)

Reactant: C=CCC1NS1.CCC#CNS
Product: CCC(=C=NS)CCCC1NS1
Barrier: 26.3 ± 0.8 kcal/mol
Reaction energy: -40.5 ± 0.8 kcal/mol

Reactant: C=CCC1NS1.CCC#CNS
Product: CCC(=C=NS)[C@@H](C)C[C@H]1NS1
Barrier: 29.1 ± 0.8 kcal/mol
Reaction energy: -41.3 ± 0.8 kcal/mol

Reactant: C=CCC1NS1.CCC#CNS
Product: CC=C=C(CCCC1NS1)NS
Barrier: 33.2 ± 0.8 kcal/mol
Reaction energy: -31.1 ± 0.8 kcal/mol

Reactant: C=CCC1NS1.CCC#CNS
Product: CCC#CN(S)[C@@H](C)C[C@H]1NS1
Barrier: 53.0 ± 0.8 kcal/mol
Reaction energy: -22.4 ± 0.8 kcal/mol

Reactant: C=CCC1NS1.CCC#CNS
Product: C=CCC1NS1.CCC=C=NS
Barrier: 60.9 ± 0.9 kcal/mol
Reaction energy: -14.2 ± 0.8 kcal/mol

---

Reactant: NCC1=CC(N)NO1
Product: N=C(N)CC(=O)CN
Barrier: 37.7 ± 2.1 kcal/mol
Reaction energy: -49.7 ± 0.6 kcal/mol

Reactant: NCC1=CC(N)NO1
Product: NCC(=O)/C=C\NN
Barrier: 48.6 ± 0.7 kcal/mol
Reaction energy: -21.4 ± 0.6 kcal/mol

Reactant: NCC1=CC(N)NO1
Product: N.NCc1ccno1
Barrier: 49.8 ± 0.6 kcal/mol
Reaction energy: -13.5 ± 0.6 kcal/mol